Computed reactions and barriers (gas phase, electronic energies; reactants and products apart; machine-learned potential)

C#C/C(C)=[C:1](/C(C)=[O:4])[CH2:2][OH:3] → C#CC(C)=[C:1]=C(C)[OH:4].[CH2:2]=[O:3] (loss of formaldehyde): broken C1–C2, O3–H5; formed O4–H5; ΔE 44 ± 1 kcal/mol; Ea = 50 ± 1 kcal/mol

CC(=O)/C(C[OH:3])=C(\C)[C:2]#[CH:1] → CC(=O)C1=C(C)[C:2](=[CH2:1])[O:3]C1 (rearrangement): broken O3–H4; formed C1–H4, C2–O3; ΔE -34 ± 1 kcal/mol; Ea = 54 ± 1 kcal/mol

CC(=O)/C(=C(\C)C#[CH:1])[CH2:2][OH:3] → CC(=O)C(C(C)=C=[CH:1][OH:3])=[CH2:2] ([1,5] shift of a group): broken C2–O3; formed C1–O3; ΔE -3 ± 1 kcal/mol; Ea = 61 ± 1 kcal/mol

CC(=O)/[C:2](C[OH:3])=C(\C)C#[CH:1] → CC(=O)[CH:2]1C[O:3][CH:1]=C=C1C (rearrangement): broken O3–H4; formed C1–O3, C2–H4; ΔE 13 ± 1 kcal/mol; Ea = 79 ± 1 kcal/mol


O[C@@:1]12C[C@:2]1(/N=C(/F)Cl)[CH2:3]2 → O[C:1]C[C:2](/N=C(/F)Cl)=[CH2:3] (rearrangement): broken C1–C2, C1–C3; ΔE 12 ± 1 kcal/mol; Ea = 25 ± 1 kcal/mol

O[C@@:1]12C[C@:2]1(/N=C(/F)Cl)[CH2:3]2 → O[C:1](C[C:2]#[N+][C-](F)Cl)=[CH2:3] (rearrangement): broken C1–C2, C2–C3; ΔE 9 ± 1 kcal/mol; Ea = 28 ± 1 kcal/mol

O[C@@:1]12[CH2:2][C@:3]1(/N=C(/F)Cl)[CH2:4]2 → O[C:1]([C:3](/N=C(/F)Cl)=[CH2:2])=[CH2:4] (rearrangement): broken C1–C2, C3–C4; ΔE -36 ± 1 kcal/mol; Ea = 34 ± 1 kcal/mol


C[C@H:1](/[NH+:2]=[Si-]\F)[C@H:4](C)C=[CH2:3] → C/[CH:4]=C/[CH3:3].C[CH:1]=[N+:2]=[Si-]F (fragmentation): broken C1–C4, N2–H5; formed C3–H5; ΔE 25 ± 1 kcal/mol; Ea = 54 ± 1 kcal/mol

C=[CH:1][C@@H:2]([C@@H](C)/[NH+]=[Si-]\F)[CH3:3] → C=[CH2:1].CC(/[NH+]=[Si-]\F)[CH:2]=[CH2:3] (loss of ethylene): broken C1–C2, C3–H4; formed C1–H4; ΔE 27 ± 1 kcal/mol; Ea = 84 ± 2 kcal/mol


CN1OC1(C)[NH2:3].C[N:1]1N/[C:2]1=N/F → CN1OC1(C)[NH:3]/[C:2](=N\F)N[NH:1]C (two become one): broken N1–C2, N3–H4; formed N1–H4, C2–N3; ΔE -43 ± 1 kcal/mol; Ea = 32 ± 1 kcal/mol